Isomers, calculated energies in kJ/mol (electronic energies, gas phase; best shapes found; ±1.8 kJ/mol)

isomer,energy
CC(CNN)C(N)=O,0
C[C@H]1CNN[C@]1(N)O,33
CC(CNN)C(=N)O,51
C/C(CNN)=C(\N)O,98

isomer,energy
CN[SiH](N)C=S,0
CN(N)[SiH]1CS1,134
CN1NSC[SiH2]1,190
CN(N)[SiH2]C=S,229
C[NH+](N)/[SiH]=C/[S-],316